Isomers by computed energy, eV (gas phase, no zero-point energy; best shapes found; ±0.03 eV)

CC1C=NCO1 < C1N[C@H]2C[C@H]2O1 < OCNC1C=C1
0.00, 0.96, 2.19

---

COP(=O)(OC)OCCl < COP(=O)([O-])[O+](C)CCl < COP1(O)(OC)OC1Cl < COP1(O)(OCCl)CO1
0.00, 1.18, 1.90, 2.07

---

O=CCSC(=O)CF < F[C@H]1O[C@H]2CS[C@@H]1O2 < OC1CS/C(=C\F)O1 < OC1CS/C(=C/F)O1 < O=CCS/C(O)=C\F
0.00, 0.06, 0.47, 0.50, 0.83

---

CCC(Br)OC(C)=O < C[C@]1(O)CC[C@@H](Br)O1 < CC(=O)CCC(O)Br < C[C@]1(O)C[C@@H](Br)CO1
0.00, 0.16, 0.32, 0.37

---

CC(=S)/C(C)=N\C=N < CC1=NC1(C)NC=S < CC1=NC1(C)SC=N
0.00, 0.42, 0.79

---

CSC1=NCC(C)SC1 < CCC/N=C(\C=S)SC < C=CC/N=C(\CS)SC < C=CSCC(N=C)SC
0.00, 0.97, 1.00, 1.39